CC(=O)OC1=CC(=O)C=CC1=O with 5 partners: lowest computed barriers found (gas phase, electronic energies; relative to separate molecules)

barrier and reaction energy in kcal/mol
dimethylamine → CC(=O)OC1=CC(O)(N(C)C)C=CC1=O   26.7 ± 1.1   -8.4 ± 1.1
formic acid → CC(=O)OC1=CC(=O)C(OC=O)CC1=O   35.9 ± 0.7   -8.9 ± 0.6
hydrogen sulfide → CC(=O)OC1=CC(O)(S)C=CC1=O   32.2 ± 2.2   -4.2 ± 0.9
phosphaethene → C=PC1CC(=O)C(OC(C)=O)=CC1=O   24.7 ± 1.0   -24.7 ± 1.0
phenol → CC(=O)O[C@]12C(=O)C=CC(=O)[C@H]1[C@@]1(O)C=C[C@@H]2C=C1   25.4 ± 0.8   3.1 ± 0.8